Loss of formaldehyde, calculated (gas phase, no zero-point energy; products apart, ions in contact; closed-shell steps only; ±0.6 kcal/mol)

(reaction energy; kcal/mol)
CONC(=S)NC(F)F>>C=O.N=C(S)NC(F)F  -18
C=C(O)N(/C=C(/C)N)CO>>C=C(O)/N=C\C(C)N.C=O  25
O=NC(=C=C(Br)Br)PSCO>>C=O.O=NC(=C=C(Br)Br)PS  20
COCO/C(Cc1ccco1)=[S+]\C>>C=O.CSC(=O)CC1=[O+]C(C)C=C1  -8
C[C@@H](CO)[C@H](N)[C@H](C)O>>C=O.CC[C@H](N)[C@H](C)O  22
NC(=S)NCO>>C=O.N=C(N)S  33
NC(=S)NCO>>C=O.NC(N)=S  21
COC(O)/C=C(\C)O>>C=O.CC(O)/C=C/O  19
C=CC(Cl)=C=NCO>>C=CC(Cl)C#N.C=O  -3
CC1=C([C@H](O)F)C[C@H](C=O)O1>>C=O.Cc1occc1C(O)F  14